Computed reactions, easiest found (gas phase, no zero-point energy; products apart; closed-shell steps only)

Start: CC(C)(C)[C@]1(CCl)CC[C@H]1Br
  Br.CC(C)(C)C1(CCl)C=CC1   activation energy 58.1 ± 0.8 kcal/mol, reaction energy +25.8 ± 0.8 kcal/mol
  C=C(Br)C(C)(CCl)C(C)(C)C   activation energy 95.8 ± 2.1 kcal/mol, reaction energy +2.6 ± 0.8 kcal/mol
  C=C(C)C.ClC[C@H]1CC[C@H]1Br   activation energy 105.5 ± 0.8 kcal/mol, reaction energy +21.0 ± 0.8 kcal/mol


Start: C=C(NO)C(C)CO
  C/C=C(\C)NO.C=O   activation energy 40.3 ± 0.6 kcal/mol, reaction energy +20.0 ± 0.6 kcal/mol
  C/C(=N/O)C(C)CO   activation energy 54.6 ± 0.6 kcal/mol, reaction energy -14.0 ± 0.6 kcal/mol
  C[C@H]1COC[C@@H]1NO   activation energy 85.7 ± 0.6 kcal/mol, reaction energy -5.7 ± 0.6 kcal/mol
  C=C(CC)NO.C=O   activation energy 93.8 ± 0.6 kcal/mol, reaction energy +21.1 ± 0.6 kcal/mol